Calculated reaction path (gas phase, electronic energies; ±0.02 eV)

CS[C@@H](O)[C@H](C)O → CC(O)C=O.CS (loss of methanethiol)

Start (Å)
C 0.38 0.17 -0.77
O 1.54 0.76 -0.24
C -0.06 -0.93 0.20
O -1.22 -1.57 -0.29
C 1.01 -1.98 0.36
S -0.93 1.39 -1.10
C -1.15 2.08 0.55
H 0.57 -0.29 -1.75
H 1.80 1.47 -0.83
H -0.25 -0.46 1.17
H -1.82 -0.88 -0.58
H 0.65 -2.77 1.01
H 1.92 -1.55 0.78
H 1.25 -2.43 -0.61
H -0.17 2.28 0.99
H -1.72 1.41 1.19
H -1.69 3.01 0.43

Saddle point (Å), 2.20 eV above the start
C 0.04 -0.38 0.95
O 0.35 0.65 1.66
C -0.89 -0.24 -0.23
O -0.90 -1.43 -1.00
C -2.30 -0.01 0.29
S 2.17 -0.61 0.27
C 2.19 0.80 -0.85
H 0.03 -1.38 1.40
H 1.60 0.26 1.47
H -0.58 0.62 -0.82
H 0.01 -1.65 -1.21
H -2.98 0.07 -0.55
H -2.34 0.90 0.88
H -2.61 -0.85 0.91
H 1.94 0.48 -1.86
H 3.19 1.23 -0.86
H 1.48 1.55 -0.50

Product (Å), 0.49 eV from the start
C -0.46 0.05 1.26
O 0.06 1.10 1.56
C -1.07 -0.25 -0.09
O -0.76 -1.57 -0.47
C -2.58 -0.14 0.01
S 2.54 -0.86 -0.47
C 2.48 0.92 -0.79
H -0.53 -0.79 1.99
H 2.67 -0.78 0.86
H -0.68 0.48 -0.80
H 0.20 -1.62 -0.59
H -3.02 -0.39 -0.95
H -2.87 0.87 0.28
H -2.96 -0.84 0.75
H 2.26 1.04 -1.84
H 3.44 1.38 -0.57
H 1.70 1.39 -0.20

Bond lengths, start to saddle to product (Å; atoms in order): C1–S6 1.82, 2.25, 3.58; O2–H9 0.96, 1.33, 3.29; S6–H9 2.75, 1.58, 1.34